Easiest reactions found, calculated (gas phase, no zero-point energy; reactants and products apart; closed-shell steps only)

Reactions of C#CC(=N)C=N.CCN(C)[SiH3]

| product | barrier (kcal/mol) | reaction energy (kcal/mol) | kind |
|---|---|---|---|
| C=C=C(C=N)N[SiH2]N(C)CC | 36 ± 1 | -50 ± 1 | addition |
| CN([SiH3])CC/C=C\C(=N)C=N | 67 ± 1 | -37 ± 1 | addition |

Reactions of CC#CCC(=O)C(O)Oc1ccccc1

| product | barrier (kcal/mol) | reaction energy (kcal/mol) | kind |
|---|---|---|---|
| CC#CCC(=O)C=O.Oc1ccccc1 | 55 ± 1 | +15 ± 1 |  |
| CC1=C=C[C@H]([C@H](O)Oc2ccccc2)O1 | 69 ± 1 | +38 ± 1 |  |
| CC1=CCC(=O)C(Oc2ccccc2)O1 | 79 ± 1 | -25 ± 1 |  |

Reactions of C#CC(O)C(=O)CCc1ccccc1

| product | barrier (kcal/mol) | reaction energy (kcal/mol) | kind |
|---|---|---|---|
| Oc1ccoc1CCc1ccccc1 | 60 ± 1 | -29 ± 1 |  |
| C#CC=O.CCc1ccccc1.[C-]#[O+] | 76 ± 1 | +22 ± 1 |  |

Reactions of CCB1O[C@H](C)[C@@H]1SS

| product | barrier (kcal/mol) | reaction energy (kcal/mol) | kind |
|---|---|---|---|
| C/C=C\SS.CCB=O | 35 ± 1 | +2 ± 1 | retro-[2+2] cycloaddition |
| CCB1OC(C)CS1=S | 52 ± 1 | -10 ± 1 |  |
| CCBOC(C)C=S=S | 53 ± 1 | +19 ± 1 |  |
| CC[BH-]1[O+]=C(C)C1SS | 61 ± 1 | +28 ± 1 | hydrogen shift |
| CCBC(SS)C(C)=O | 63 ± 1 | +30 ± 1 |  |

Reactions of C=C1C(O)=C(Cl)C1C

| product | barrier (kcal/mol) | reaction energy (kcal/mol) | kind |
|---|---|---|---|
| C[C@H]1[C@@]2(C)C(=O)[C@]12Cl | 63 ± 1 | +11 ± 1 |  |
| C=C1C(=O)[C@H](Cl)[C@@H]1C | 72 ± 1 | -9 ± 1 |  |
| CC1=C(O)[C@]2(Cl)C[C@H]12 | 80 ± 2 | +20 ± 1 |  |
| C=CC(C)C(Cl)=C=O | 81 ± 1 | 0 ± 1 |  |
| CC1=C(O)C(Cl)=C1C | 84 ± 1 | +33 ± 1 | [1,5] hydrogen shift |

Reactions of C/C=C(/C)COC

| product | barrier (kcal/mol) | reaction energy (kcal/mol) | kind |
|---|---|---|---|
| C=C(C)CC.C=O | 50 ± 1 | +8 ± 1 | loss of formaldehyde |
| C=C/C(C)=C/OC.[H][H] | 64 ± 1 | +29 ± 1 | loss of hydrogen |
| C=C(C)C(C)OC | 68 ± 1 | -3 ± 1 | [1,3] shift of a group |
| C=CC(=C)C.CO | 68 ± 1 | +13 ± 1 | loss of methanol |
| C=O.CC=C(C)C | 90 ± 2 | +7 ± 1 | loss of formaldehyde |
| CCC1(C)COC1 | 98 ± 1 | 0 ± 1 |  |